Loss of acetylene: 6 computed examples (gas phase, no zero-point energy; products apart; closed-shell steps only; machine-learned potential, ±2 kJ/mol)

(reaction energy; kJ/mol)
C=COC#CC(=O)C=O | C#C.O=C=CC(=O)C=O | -36
C=CPC(=C)CN | C#C.CC(=P)CN | 157
C=CN(N)/C=C\N | C#C.NC/C=N/N | 143
C=CC1C=C(C(=O)F)CO1 | C#C.O=C(F)C1C=COC1 | 162
C#CC(O)(CN)COC | C#C.COCC(=O)CN | 68
C#CC1(Br)NCC1=C | C#C.C=C1CN=C1Br | 82